Lowest calculated barriers found (gas phase, electronic energies; reactants and products apart; from a machine-learned potential)

reaction, reaction energy, barrier (eV)
CN(N)C=C=N.CN1NC1=O>>CN1C(=N)OC(N(C)N)C1=N,-4.30 ± 0.03,0.71 ± 0.04
[BH3-]/[O+]=C(C)\C=C\C1CCC1>>BO/C(C)=C\CC1CCC1,-1.38 ± 0.03,0.67 ± 0.03
CNOC(O)=S>>CNOC(=O)S,-0.24 ± 0.02,1.28 ± 0.02
CNOC(O)=S>>C=N.O=C(O)S,-1.10 ± 0.02,1.41 ± 0.02
CNOC(O)=S>>CNO.O=C=S,-0.28 ± 0.02,1.87 ± 0.02
CNOC(O)=S>>CNSC(=O)O,-1.72 ± 0.02,2.04 ± 0.09
CNOC(O)=S>>C=N.OC(O)=S,-0.88 ± 0.02,2.40 ± 0.02
O[C@]12CCO[C@H]1NS2>>O=C1CCOC1NS,-0.27 ± 0.02,1.64 ± 0.02
O[C@]12CCO[C@H]1NS2>>[OH+]=C1CCOC1N[S-],1.65 ± 0.09,1.86 ± 0.09
O[C@]12CCO[C@H]1NS2>>OC1=CCOC1NS,0.00 ± 0.02,2.65 ± 0.02
O[C@]12CCO[C@H]1NS2>>O=C1CCOCNS1,-0.69 ± 0.02,3.55 ± 0.02
O[C@]12CCO[C@H]1NS2>>CCOC1NSC1=O,0.08 ± 0.02,3.57 ± 0.03
O[C@]12CCO[C@H]1NS2>>C1=C2SNC2OC1.O,1.47 ± 0.02,3.61 ± 0.02
CSN1NS1.ON/C=C\Br>>CSN1SN1C(CBr)NO,-1.07 ± 0.03,1.70 ± 0.03
C#CC(O)O.N=CC1(O)N=N1>>N=CC1(O)NN1C=C=C(O)O,-0.66 ± 0.03,1.61 ± 0.03
C#CC(O)O.N=CC1(O)N=N1>>N=CC1(O/C=C/C(O)O)N=N1,-1.20 ± 0.03,2.39 ± 0.03